Computed reactions, easiest found (gas phase, electronic energies; closed-shell steps only)

{
 "reactant": "CN[C@@H]1C[C@]1(C)NC",
 "reactions_kcal_mol": [
  {
   "product": "C/N=C(\\C)C(C)NC",
   "barrier": 55.8,
   "reaction_energy": -14.3,
   "error": 0.6
  },
  {
   "product": "C/N=C/C(C)(C)NC",
   "barrier": 62.9,
   "reaction_energy": -13.7,
   "error": 2.1
  },
  {
   "product": "CCC(NC)C(C)=N",
   "barrier": 78.3,
   "reaction_energy": -21.4,
   "error": 2.1
  }
 ]
}

{
 "reactant": "C=C(N)C(=O)C(C)C",
 "reactions_kcal_mol": [
  {
   "product": "CC(C)C1(O)CC1=N",
   "barrier": 54.0,
   "reaction_energy": 36.5,
   "error": 0.6
  },
  {
   "product": "C=C1NC1(O)C(C)C",
   "barrier": 61.2,
   "reaction_energy": 36.4,
   "error": 0.6
  },
  {
   "product": "CC(C)C1=C(N)CO1",
   "barrier": 61.9,
   "reaction_energy": 33.9,
   "error": 0.6,
   "type": "ring closure (ring of 4)"
  },
  {
   "product": "CC(=N)C(=O)C(C)C",
   "barrier": 68.5,
   "reaction_energy": -0.8,
   "error": 0.6,
   "type": "[1,3] hydrogen shift"
  },
  {
   "product": "CC(C)/C(O)=C1\\CN1",
   "barrier": 69.2,
   "reaction_energy": 40.7,
   "error": 0.6
  },
  {
   "product": "C=C(N)C(O)=C(C)C",
   "barrier": 72.4,
   "reaction_energy": 11.9,
   "error": 0.6,
   "type": "[1,3] hydrogen shift"
  }
 ]
}